Lowest calculated barriers found (gas phase, electronic energies; ±0.09 eV)

S=N[C@H]1C[C@]12CO2

| product | barrier (eV) | reaction energy (eV) | kind |
|---|---|---|---|
| C=C([O-])CC=[N+]=S | 1.40 | -0.93 |  |
| C=C1C=NSOC1 | 1.91 | -2.43 |  |
| O=C[C@H]1C[C@@H]1N=S | 2.44 | -1.51 |  |